Calculated relative energies of isomers, kJ/mol (gas phase, electronic energies; best shapes found)

| isomer | energy |
|---|---|
| C=C(OC)C(N)=O | 0 |
| CO/C(C=O)=C\N | 70 ± 2 |
| COC(=C=O)CN | 162 ± 2 |

---

| isomer | energy |
|---|---|
| N=CC1=CCBC1 | 0 |
| [NH2+]=CC1=CC[BH-]=C1 | 107 ± 9 |
| B/C=C(\C=C)C=N | 107 ± 2 |
| B1CCC2(C=N2)C1 | 116 ± 2 |

---

| isomer | energy |
|---|---|
| CCCN1CCNC1=N | 0 |
| N=C1CCCN1CCN | 11 ± 3 |
| CC(C)N(C#N)CCN | 66 ± 3 |
| CCCN(C#N)CCN | 69 ± 3 |
| CCCN1[C]NNCC1 | 225 ± 3 |

---

| isomer | energy |
|---|---|
| CN(C)C(=C=S)C(=O)F | 0 |
| CN(C)OC(F)=C=C=S | 251 ± 3 |
| C[N-]O/C(F)=C(\C)C#[S+] | 349 ± 3 |

---

| isomer | energy |
|---|---|
| CCC(C)CNN=O | 0 |
| C[C@@H]1CNN(O)[C@H]1C | 18 ± 2 |
| C[C@H](CN)[C@H](C)N=O | 29 ± 2 |

---

| isomer | energy |
|---|---|
| CC[C@@H]1C[C@@H](CN)N=C1C | 0 |
| CCC(/C=C/CN)C(C)=N | 78 ± 3 |
| C=C(N)C(/C=C/CN)CC | 98 ± 3 |

---

| isomer | energy |
|---|---|
| C/C(=C/[C@H](N)[C@@H](C)N)N=C=O | 0 |
| CC1=NC(=O)[C@@H]1[C@H](N)[C@@H](C)N | 66 ± 3 |
| C=C1N=C(O)[C@@H]1[C@H](N)[C@@H](C)N | 122 ± 3 |
| CC(=[NH2+])[C@@H](N)[C@H]1C([O-])=N[C@@H]1C | 197 ± 3 |

---

| isomer | energy |
|---|---|
| CN(/C=[NH+]/CCl)[BH-]1CON=C1F | 0 |
| CN(BCO/N=C/F)/C=N/CCl | 47 ± 4 |
| C[NH+](/C=N/CCl)[BH-]1CON=C1F | 84 ± 4 |

---

| isomer | energy |
|---|---|
| COCCCC#N | 0 |
| [C-]#[N+]CCCOC | 95 ± 2 |
| COCCC1C=N1 | 191 ± 2 |

---

| isomer | energy |
|---|---|
| O=CNCC(F)(S)Cl | 0 |
| FC1(CCl)NCOS1 | 90 ± 2 |
| FC1(Cl)CNCOS1 | 111 ± 2 |
| C=NCC(F)(Cl)SO | 151 ± 2 |
| F/C(Cl)=C/NCOS | 193 ± 2 |